[R]c1ccccn1 with formic acid (addition): calculated barriers against R (gas phase, electronic energies; relative to separate molecules; lowest routes found; ±0.03 eV)

R = 2-thienyl: O=CO.c1ccc(-c2cccs2)nc1 → O=COC1C=C(c2cccs2)N=CC1

| R | barrier (eV) | reaction energy (eV) |
|---|---|---|
| 2-thienyl | 2.16 | 0.75 |
| chloro | 2.23 | 0.80 |
| allyl | 2.17 | 0.76 |
| ethynyl | 2.22 | 0.76 |
| H | 2.23 | 0.77 |